Easiest calculated reactions found for CSC(=O)C[SiH3], by partner (gas phase, no zero-point energy; reactants and products apart; ±3 kJ/mol)

| partner | products | barrier (kJ/mol) | reaction energy (kJ/mol) |
|---|---|---|---|
| nitrone | C=C(OCN(C)O[SiH3])SC | 78 | -53 |
| hydrogen chloride | CSC(O)(Cl)C[SiH3] | 91 | 22 |
| nitric acid | CS.O=C(C[SiH3])O[N+](=O)[O-] | 117 | 31 |
| methyl vinyl ether | COC(C)O/C(=C\[SiH3])SC | 146 | 0 |
| methanethiol | CSC(O)(C[SiH3])SC | 169 | 0 |
| pyridine | CSC(=O)C[SiH2]C1C=CCC=N1 | 173 | 3 |